Calculated reaction path (gas phase, electronic energies; from a machine-learned potential, ±0.5 kcal/mol)

SC/C=C/Cl → C=CC(S)Cl ([1,3] shift of a group)

10
reactant, positions in Å
C 1.189 -0.399 1.015
C -0.084 -0.299 0.650
C -0.478 -0.049 -0.768
S -1.234 1.609 -0.877
Cl 1.674 -0.692 2.642
H 2.013 -0.309 0.324
H -0.872 -0.379 1.388
H -1.217 -0.782 -1.086
H 0.388 -0.108 -1.423
H -1.884 1.409 -2.029

10
transition state, 50 kcal/mol above the reactant
C 0.902 -0.092 0.800
C -0.249 -0.795 0.484
C -0.615 -0.950 -0.834
S -0.490 1.705 -0.592
Cl 1.339 0.211 2.418
H 1.665 0.136 0.074
H -0.939 -1.039 1.279
H -1.570 -1.381 -1.093
H 0.085 -0.760 -1.632
H -0.632 2.967 -1.067

10
product, 1 kcal/mol relative to the reactant
C 0.340 0.582 0.275
C -0.537 -0.617 0.154
C -0.357 -1.542 -0.785
S -0.660 2.061 0.011
Cl 1.126 0.592 1.892
H 1.151 0.547 -0.444
H -1.341 -0.693 0.875
H -1.012 -2.397 -0.857
H 0.451 -1.467 -1.500
H 0.334 2.934 0.214

Bond lengths, start to saddle to product (Å; atoms in order): C3–S4 1.83, 2.67, 3.70; C1–S4 3.67, 2.67, 1.81


C=C=C1CSCCN1 → C=CC1=NCCSC1 ([1,3] hydrogen shift)

17
reactant, positions in Å
C 0.273 -3.174 0.356
C 0.045 -1.896 0.178
C -0.239 -0.636 -0.059
C -1.398 0.048 0.601
S -0.881 1.550 1.472
C -0.043 2.304 0.060
C 1.036 1.396 -0.496
N 0.458 0.151 -1.008
H -0.173 -3.920 -0.290
H 0.913 -3.526 1.154
H -2.138 0.322 -0.152
H -1.858 -0.605 1.338
H -0.776 2.540 -0.712
H 0.395 3.232 0.424
H 1.783 1.212 0.285
H 1.524 1.892 -1.335
H 1.167 -0.405 -1.464

17
transition state, 47 kcal/mol above the reactant
C -0.458 -2.931 -0.180
C 0.474 -1.964 -0.154
C 0.132 -0.591 0.207
C -1.092 -0.052 0.856
S -1.037 1.723 1.214
C -0.102 2.215 -0.247
C 1.263 1.551 -0.266
N 1.155 0.104 -0.192
H -1.500 -2.766 0.094
H -0.213 -3.936 -0.499
H -1.952 -0.296 0.230
H -1.231 -0.566 1.806
H -0.665 1.962 -1.146
H 0.001 3.298 -0.200
H 1.867 1.902 0.570
H 1.791 1.790 -1.190
H 1.655 -0.957 -0.551

17
product, -18 kcal/mol relative to the reactant
C -0.401 -2.889 0.217
C 0.487 -1.944 -0.105
C 0.286 -0.491 0.033
C -1.049 -0.037 0.581
S -1.092 1.676 1.128
C -0.161 2.324 -0.269
C 1.214 1.689 -0.327
N 1.264 0.237 -0.353
H -1.374 -2.657 0.628
H -0.170 -3.933 0.068
H -1.822 -0.217 -0.168
H -1.295 -0.641 1.453
H -0.717 2.138 -1.190
H -0.080 3.400 -0.131
H 1.810 2.016 0.528
H 1.736 2.029 -1.222
H 1.451 -2.212 -0.518

Changing bonds at start, saddle and product (Å; atoms numbered as listed): N8–H17 1.01, 1.23, 2.46; C2–H17 2.49, 1.60, 1.08